Calculated barriers for different R in [R]C1OCOO1 (loss of formic acid) (gas phase, no zero-point energy; products apart; closed-shell steps only; lowest routes found; ±0.015 eV)

R = isopropyl: CC(C)C1OCOO1 → CC(C)C=O.O=CO

| R | barrier relative to R = H (eV) | reaction energy (eV) |
|---|---|---|
| methyl | -0.07 | -2.72 |
| tert-butyl | -0.06 | -2.72 |
| H | 0.00 | -2.64 |
| isopropyl | 0.01 | -2.71 |
| 4-pyridyl | 0.02 | -2.88 |
| fluoromethyl | 0.12 | -2.67 |
(R = H: 1.98 eV)